Calculated reaction energies (electronic energies, gas phase; relative to the pair in contact; products in contact; from a machine-learned potential)

reaction, reaction energy (kcal/mol)
COC(=O)c1ccco1.C[S-]>>CO/C([O-])=C1/C=CC(SC)O1,+9.4 ± 0.8
COC(=O)c1ccco1.C[S-]>>C=S.CO/C([O-])=C1/C=CCO1,+36.7 ± 0.8
COC(=O)c1ccco1.C[S-]>>CSC.O=C([O-])c1ccco1,-23.4 ± 0.8
COCc1ccco1.[OH-]>>COCc1[c-]cco1.O,+4.4 ± 0.4
COCc1ccco1.[OH-]>>CO[CH-]c1ccco1.O,+8.3 ± 0.4
COCc1ccco1.[OH-]>>COCc1c[c-]co1.O,+11.2 ± 0.4
COCc1ccco1.[OH-]>>COC/C(O)=C\C=C/[O-],-11.6 ± 0.4
C#Cc1ccco1.[Cl-]>>C#C/C([O-])=C/C=C/Cl,+23.2 ± 0.6
C#Cc1ccco1.[Cl-]>>Clc1ccco1.[C-]#C,+61.2 ± 0.6